Addition, calculated (electronic energies, gas phase; relative to separate molecules; closed-shell steps only; from a machine-learned potential, ±0.7 kcal/mol)

reaction energy, barrier in kcal/mol
C1=CC(C2CCC2)CC1.O=CO → OCO[C@H]1C=CC[C@@H]1C1CCC1: 10, 53
CCO.CSC1C=CCC1 → CS[C@H]1CC[C@@H]([C@@H](C)O)C1: -24, 87
C=CC1C=CCC1.CC(=O)O → C=C[C@H]1CCC[C@H]1OC(C)=O: -15, 40
Br.COc1ccc(C2C=CCC2)cc1 → CO[C@@]1(Br)C=C[C@@H]([C@H]2C=CCC2)C=C1: 14, 27
C=C=C1OC1F.N=C1C=NCC1 → C/C(=C1\O[C@H]1F)[C@H]1N=CCC1=N: -43, 28